Isomers by computed energy, kcal/mol (gas phase, no zero-point energy; best shapes found; machine-learned potential, ±0.6 kcal/mol)

CN=C=C(N)C1(C)CC1 < CN1[C][C@@]2(N)C[C@@]2(C)C1 < C=C(C)CN(C)C#CN < C=C(C)CN(C)[C]C=N < C=C(C)/C=[N+](C)/[C-]=C/N
0.0, 3.2, 12.4, 17.4, 30.6